Calculated reactions, lowest barriers found (gas phase, no zero-point energy; products apart; closed-shell steps only)

reaction, barrier, reaction energy (kcal/mol)
O[C@H]1SC[C@H]2CN2[C@@H]1Cl -> O=C[C@@H](Cl)N1C[C@@H]1CS | 50 ± 1 | 5 ± 1
O[C@H]1SC[C@H]2CN2[C@@H]1Cl -> O[CH-][S+]1CC2CN2C1Cl | 78 ± 2 | 57 ± 1
O[C@H]1SC[C@H]2CN2[C@@H]1Cl -> O=CSCC1CN1CCl | 92 ± 1 | -2 ± 1
CC1=NCCC(=C(C)C)S1 -> C=C=C(C)C.C=NC(C)=S | 73 ± 1 | 57 ± 1
CC1=NCCC(=C(C)C)S1 -> C=C=NCCC(=S)C(C)C | 73 ± 1 | 32 ± 1
CC1=NCCC(=C(C)C)S1 -> C=C(C)C(=S)CC/N=C/C | 75 ± 1 | 22 ± 1
CNN(O)C(=O)CCCN -> C[NH2+]N([O-])C(=O)CCCN | 37 ± 1 | 27 ± 1
CNN(O)C(=O)CCCN -> CN.NCCCC(=O)N=O | 50 ± 1 | 24 ± 2
CNN(O)C(=O)CCCN -> C=N.NCCCC(=O)NO | 58 ± 2 | -1 ± 1
CNN(O)C(=O)CCCN -> C/N=N/O.NCCC[C]O | 76 ± 1 | 67 ± 1
O[B-]1(O)CO1 -> [O-]B(O)CO | 14 ± 1 | -14 ± 1
O[B-]1(O)CO1 -> COB([O-])O | 16 ± 1 | -32 ± 1
O[B-]1(O)CO1 -> [CH2-][OH+][B-](=O)O | 56 ± 1 | 29 ± 1
O[B-]1(O)CO1 -> OC=[B-](O)O | 63 ± 1 | 24 ± 1
C=NC/C(N)=C(CO)\N=N\C -> CN1C=NCC(N)C(CO)=N1 | 47 ± 1 | -13 ± 1
C=NC/C(N)=C(CO)\N=N\C -> C=N[C@H]1[C@@H](N)C(CO)=NN1C | 68 ± 1 | -10 ± 1
C=NC/C(N)=C(CO)\N=N\C -> C=N[C@H]1[C@H](N)C(CO)=NN1C | 71 ± 1 | -10 ± 1
C=NC/C(N)=C(CO)\N=N\C -> C=NCC(=N)/C(CO)=N/NC | 96 ± 1 | 0 ± 1
CC1(C=O)N=CCOO1 -> CC1(OC=O)N=CCO1 | 38 ± 2 | -76 ± 1
CC1(C=O)N=CCOO1 -> CC(=O)/N=C\COC=O | 38 ± 2 | -73 ± 1
CC1(C=O)N=CCOO1 -> C/C(=N/C=C\O)OC=O | 58 ± 1 | -67 ± 1
COC(C)(P)C1CC1 -> CC(=P)C1CC1.CO | 47 ± 1 | 12 ± 1
COC(C)(P)C1CC1 -> CC[C@H]1P[C@@]1(C)OC | 72 ± 1 | -14 ± 1
COC(C)(P)C1CC1 -> CC(P)=C1CC1.CO | 74 ± 1 | 22 ± 1
COC(C)(P)C1CC1 -> C1CC1.COC(C)=P | 86 ± 1 | 14 ± 1
COC(C)(P)C1CC1 -> COC(CP)C1CC1 | 96 ± 2 | -2 ± 1
C/N=C1/CCN(C)CO1 -> CN=C=CCN(C)CO | 74 ± 1 | 27 ± 1
C/N=C1/CCN(C)CO1 -> C=NCC/C(=N/C)OC | 90 ± 1 | 15 ± 1
C/C(N)=C(/C)N(C[SiH3])C(C)C -> CC(C)N1C[SiH2][C@](C)(N)[C@H]1C | 51 ± 1 | -11 ± 1
C/C(N)=C(/C)N(C[SiH3])C(C)C -> C/C(=N\C[SiH3])C(C)N.C=CC | 56 ± 1 | 16 ± 1
CNC(C)=C1COC1 -> C=C=C(C)NC.C=O | 44 ± 1 | 20 ± 1
C[Si](C)(C)O/C=C\CCO -> C=CCO[Si](C)(C)C.C=O | 53 ± 1 | 25 ± 1
C[Si](C)(C)O/C=C\CCO -> C[Si](C)(C)OC1CCCO1 | 66 ± 1 | -16 ± 1
C[Si](C)(C)O/C=C\CCO -> C=C/C=C\O[Si](C)(C)C.O | 67 ± 1 | 9 ± 1
C[Si](C)(C)O/C=C\CCO -> C[SiH](C)C.O=C=CCCO | 75 ± 1 | 49 ± 1
C[Si](C)(C)O/C=C\CCO -> C[Si](C)(C)OCC1CCO1 | 80 ± 1 | 12 ± 1
C[Si](C)(C)O/C=C\CCO -> C.C[Si]1(C)OC=CC1CO | 85 ± 1 | 7 ± 1
C[Si](C)(C)O/C=C\CCO -> C/C=C\O[Si](C)(C)C.C=O | 92 ± 1 | 19 ± 1
O[Si]12[BH-]3[SH+]C31N(Cl)OC2F -> O[Si]1=[BH-]C(=[SH+])N(Cl)OC1F | 10 ± 1 | -1 ± 1
O[Si]12[BH-]3[SH+]C31N(Cl)OC2F -> O=C[Si](O)(F)[BH-](S)C#[N+]Cl | 20 ± 1 | -107 ± 1
O[Si]12[BH-]3[SH+]C31N(Cl)OC2F -> O[Si]1(Cl)[BH-]2[SH+]C2=NOC1F | 25 ± 1 | -75 ± 1
O[Si]12[BH-]3[SH+]C31N(Cl)OC2F -> O[Si]12[BH-]3[SH+]C1(Cl)N3OC2F | 28 ± 1 | -41 ± 1